Computed reactions, easiest found (gas phase, no zero-point energy; products apart; closed-shell steps only; ±3 kJ/mol)

reaction, barrier, reaction energy (kJ/mol)
C[C@@H]1[C@](C)(Br)[C@]1(C)C=O -> Br.C=C1[C@@H](C)[C@@]1(C)C=O | 243 | 122
C[C@@H]1[C@](C)(Br)[C@]1(C)C=O -> C=CC(C)(Br)/C(C)=C/O | 258 | 8
C[C@@H]1[C@](C)(Br)[C@]1(C)C=O -> C=C(Br)C(C)/C(C)=C/O | 273 | 13